Loss of hydrogen chloride, calculated (gas phase, no zero-point energy; products apart; closed-shell steps only; ±0.03 eV)

(reaction energy, barrier; eV)
C[C@@H](Cl)[C@@H]1[BH2-][NH2+]1 | BN/C=C\C.Cl | -0.31 | 1.26
C=CC(C)(N)Cl | C=CC(=C)N.Cl | 0.73 | 3.35
O=C(O)C1(Cl)CC1 | Cl.O=C(O)C1=CC1 | 1.90 | 3.60
N[C@@H](O)/C=C(\Br)[C@H](S)Cl | Cl.NC(O)/C=C(\Br)C=S | 0.47 | 1.65
C[C@@](F)(CO)C[C@H](O)Cl | CC(F)(CO)CC=O.Cl | 0.47 | 1.49
CO[C@@H]1[C@H](C)[C@@H](Cl)[C@@H]1O | CO[C@H]1C(O)=C[C@H]1C.Cl | 0.91 | 2.91
N[C@]1(C=O)[C@H](Cl)[C@@H]1Cl | Cl.N=C(C=O)/C=C\Cl | 0.15 | 1.34
C=CC(C)(N)Cl | C=CC(C)=N.Cl | 0.60 | 0.91
C[C@@](N)(Cl)S[C@@H](O)C=O | CC(=N)SC(O)C=O.Cl | 0.41 | 0.72
CO[C@@H]1[C@H](C)[C@@H](Cl)[C@@H]1O | CO[C@@H]1C(C)=C[C@@H]1O.Cl | 0.91 | 2.78
C=CC(C)(N)Cl | C=C=C(C)N.Cl | 1.41 | 1.56
C=C[C@@H]1C[C@H](Cl)C[C@H]1OC | C=C[C@@H]1CC=C[C@H]1OC.Cl | 0.82 | 2.54
CC1=C([C@@H](C)Cl)O[C@H](Cl)C1 | C/C=C1\OC(Cl)C=C1C.Cl | 0.51 | 2.25